Computed reactant, transition state and product (gas phase, no zero-point energy; ±1.5 kJ/mol)

CC=N.C[O-] → C=C[NH-].CO (hydrogen transfer between molecules)

13
reactant, positions in Å
C -1.70 0.04 -0.36
C -1.16 -0.04 1.05
N -1.09 -0.29 -1.41
H -2.73 0.42 -0.45
H -1.82 -0.64 1.68
H -0.16 -0.48 1.01
H -1.11 0.96 1.49
H -0.11 -0.63 -1.15
C 2.10 0.12 -0.34
O 1.38 -1.03 -0.44
H 3.16 0.03 -0.68
H 2.18 0.53 0.70
H 1.69 0.97 -0.94

13
transition state, 27 kJ/mol above the reactant
C -1.24 -0.35 -0.90
C -0.75 -1.10 0.24
N -1.03 -0.54 -2.17
H -1.82 0.54 -0.66
H -0.43 -2.11 -0.03
H -1.48 -1.13 1.05
H 0.30 -0.54 0.79
H -0.48 -1.39 -2.27
C 1.41 1.28 0.84
O 1.35 0.02 1.37
H 2.37 1.49 0.32
H 0.62 1.46 0.08
H 1.29 2.09 1.59

13
product, -3 kJ/mol relative to the reactant
C -1.44 -0.17 -0.48
C -1.17 -1.14 0.49
N -1.14 -0.10 -1.77
H -1.95 0.72 -0.10
H -0.80 -2.12 0.19
H -1.66 -1.07 1.45
H 0.68 -0.48 0.96
H -0.68 -0.97 -2.03
C 1.65 1.05 0.28
O 1.60 -0.12 1.06
H 2.70 1.29 0.10
H 1.14 0.91 -0.68
H 1.18 1.90 0.78

Changing bonds at start, saddle and product (Å; atoms numbered as listed): C2–H7 1.09, 1.30, 2.03; H7–O10 3.73, 1.33, 0.99